Computed reactions and their energies (electronic energies, gas phase; reactants and products apart; ±0.6 kcal/mol)

CN[C:1](OC)([OH:2])[NH:3]O>>CN/[C:1](OC)=[N:3]\O.[OH2:2]
broken C1-O2, N3-H4; formed O2-H4
ΔE 5.3 kcal/mol

CN[C:1](NO)([OH:2])[O:3]C>>CN[C:1](NO)=[O:2].C[OH:3]
broken C1-O3, O2-H4; formed O3-H4
ΔE -4.3 kcal/mol

CN[C:1](OC)([OH:2])[NH:3]O>>CN[C:1](OC)=[O:2].O[NH2:3]
broken C1-N3, O2-H4; formed N3-H4
ΔE -9.1 kcal/mol

CO[C:2](NO)([NH:1]C)[OH:3]>>CO/[C:2](NO)=[N:1]\C.[OH2:3]
broken N1-H4, C2-O3; formed O3-H4
ΔE 12.6 kcal/mol

CO[C:2](NO)([NH:1]C)[OH:3]>>CO/[C:2](NO)=[N:1]/C.[OH2:3]
broken N1-H4, C2-O3; formed O3-H4
ΔE 10.3 kcal/mol

C[NH:1][C:2](O)(NO)[O:3]C>>C/[N:1]=[C:2](\O)NO.C[OH:3]
broken N1-H4, C2-O3; formed O3-H4
ΔE 12.1 kcal/mol

OC/C(=C(\F)C#[C:2]F)[CH3:1]>>OCC(C(F)=C=[CH:2]F)=[CH2:1]
broken C1-H3; formed C2-H3
ΔE -12.0 kcal/mol

C/[C:1](C[OH:2])=C(/F)C#[C:3]F>>C[C:1]1(C(F)=C=[CH:3]F)C[O:2]1
broken O2-H4; formed C1-O2, C3-H4
ΔE -0.6 kcal/mol

C/[C:1](C[OH:2])=[C:3](/F)C#CF>>C[C@@:1]1([C@H:3](F)C#CF)C[O:2]1
broken O2-H4; formed C1-O2, C3-H4
ΔE 12.3 kcal/mol

C/C(=C(/F)C#[C:3]F)[CH2:1][OH:2]>>CC(C(F)=C=[C:3](F)[OH:2])=[CH2:1]
broken C1-O2; formed O2-C3
ΔE -22.9 kcal/mol

OC/[C:2](=C(\F)C#[C:3]F)[CH3:1]>>OC[CH:2]1C(F)=C=[C:3](F)[CH2:1]1
broken C1-H4; formed C1-C3, C2-H4
ΔE 2.1 kcal/mol

CP1O[C:4]1=[CH2:3].SNC1=[CH:1]C[NH:2]1>>CP1O[C@@:4]1([C@@H:1]1C[N:2]=C1NS)[CH3:3]
broken N2-H5; formed C1-C4, H5-C3
ΔE -47.1 kcal/mol

CP1O[C:4]1=[CH2:3].SNC1=[CH:1]C[NH:2]1>>CP1O[C@@H:4]1[CH2:3][C@H:1]1C[N:2]=C1NS
broken N2-H5; formed C1-C3, H5-C4
ΔE -47.0 kcal/mol

CP1O[C:4]1=[CH2:3].S[NH:1]C1=[CH:2]CN1>>CP1O[C@:4]1([C@@H:2]1CN/C1=[N:1]\S)[CH3:3]
broken N1-H5; formed C2-C4, H5-C3
ΔE -52.4 kcal/mol

CP1O[C:3]1=[CH2:2].S[NH:1]C1=CCN1>>CP1O[C:3]1([N:1](S)C1=CCN1)[CH3:2]
broken N1-H4; formed N1-C3, H4-C2
ΔE -31.2 kcal/mol